Calculated reaction energies (gas phase, electronic energies; reactants and products apart; closed-shell steps only; ±0.6 kcal/mol)

Reactant: NN=C=C1CCCO1
Product: N=N/C=C1/CCCO1
Reaction energy: -17 kcal/mol

Reactant: NN=C=C1CCCO1
Product: N=N[C]C1CCCO1
Reaction energy: +6 kcal/mol

Reactant: NN=C=C1CCCO1
Product: N=NC#CCCCO
Reaction energy: +19 kcal/mol

Reactant: N/C(F)=C/CO.NC(N)=CC=O
Product: N=C(N)[C@H](C=O)[C@](N)(F)CCO
Reaction energy: -19 kcal/mol

Reactant: N/C(F)=C/CO.NC(N)=CC=O
Product: N/C(F)=C/CO.N=C(N)CC=O
Reaction energy: +7 kcal/mol

Reactant: CN(O)OPN(C)C(O)S
Product: CN(O)OPN(C)C=O.S
Reaction energy: +1 kcal/mol

Reactant: CN(O)OPN(C)C(O)S
Product: CN(O)OP[NH+](C)C(O)[S-]
Reaction energy: +16 kcal/mol

Reactant: CN(O)OPN(C)C(O)S
Product: CN(O)OPN(C)C=S.O
Reaction energy: +5 kcal/mol

Reactant: CN(O)OPN(C)C(O)S
Product: CN(PO)C(O)S.CN=O
Reaction energy: -1 kcal/mol

Reactant: C=NC1CC=CCC1
Product: C1=C[C@H]2CN[C@@H](C1)C2
Reaction energy: -9 kcal/mol

Reactant: C=NC1CC=CCC1
Product: CN1[C@H]2CC=C[C@@H]1C2
Reaction energy: +17 kcal/mol

Reactant: C=NC1CC=CCC1
Product: C1=C[C@H]2CC[C@@H]1CN2
Reaction energy: -6 kcal/mol

Reactant: C=C(C)C(C)=C=NC(C)C
Product: CC(C)=NC1=C(C)C1(C)C
Reaction energy: +22 kcal/mol

Reactant: C=C(C)C(C)=C=NC(C)C
Product: CC(C)=N[C]C(C)=C(C)C
Reaction energy: +23 kcal/mol

Reactant: C=C(C)C(C)=C=NC(C)C
Product: CC(C)=C1C/C1=N\C(C)C
Reaction energy: +22 kcal/mol

Reactant: CC(C)=C(S)C(C)F
Product: C=C(C)/C(S)=C/C.F
Reaction energy: +13 kcal/mol

Reactant: CC(C)=C(S)C(C)F
Product: C=CC(S)=C(C)C.F
Reaction energy: +13 kcal/mol

Reactant: CC(C)=C(S)C(C)F
Product: C/C=C(\S)C(C)(C)F
Reaction energy: -1 kcal/mol

Reactant: CC(C)=C(S)C(C)F
Product: C=C(C)/C(S)=C\C.F
Reaction energy: +14 kcal/mol

Reactant: CC(C)=C(S)C(C)F
Product: CC(C)=C=C(C)F.S
Reaction energy: +34 kcal/mol

Reactant: CC(C)=C(S)C(C)F
Product: CC(C)=C=S.CCF
Reaction energy: +26 kcal/mol